[1,2] shift of a group, calculated barrier and reaction energy (electronic energies, gas phase; closed-shell steps only)

(barrier, reaction energy; kcal/mol)
- C[C@@]1(N)[C@@H](CN)[C@H]1N=O → C[C@@]1(N)[C@@H](CN)C=[N+]1[O-]: 19.3 ± 0.7, -14.3 ± 0.7
- COC1=CC(=O)OC1([O-])OC → COC1(OC)C=C([O-])OC1=O: 20.4 ± 0.4, -0.9 ± 0.4
- C[C@H]1[C@H]2CCN(S2)SN1C → CC1C2CCN=S2SN1C: 31.6 ± 2.1, 8.8 ± 0.7
- C[Si](C)(O)C1=NOC1 → C[Si](C)(O)N1[C]CO1: 40.7 ± 0.6, 24.1 ± 0.6
- PN1O[C@H]2C=C[C@@H]1C2 → C1=C[C@@H]2C[C@H]1O[PH2]=N2: 41.3 ± 2.1, -46.2 ± 0.6
- C[C@H]1[C@H]2CCN(S2)SN1C → CC1C2CC[N+]([S-])(S2)N1C: 46.2 ± 2.1, 28.3 ± 0.7
- C=C(/C=N/CC=O)CCBr → C=C([CH-][N+](=C)C=O)CCBr: 51.5 ± 0.7, 29.6 ± 2.1
- CN1CCNOC1 → CN1CC[NH+]([O-])C1: 54.7 ± 2.1, 17.6 ± 0.5
- [O-][N+]([O-])=CC=[SH+] → O=NO/C=C\S: 58.7 ± 0.4, 1.0 ± 0.4
- CCP(C)C(O)O → CCP(C)(O)=CO: 72.6 ± 0.6, 13.3 ± 0.5